Computed reactions, easiest found (electronic energies, gas phase; relative to separate molecules; machine-learned potential)

Reactions of C#N.C=CN(C)C
  CC(C#N)N(C)C   Ea = 24.2 ± 0.5 kcal/mol, ΔE = -26.2 ± 0.5 kcal/mol
  CN(C)/C=C\C=N   Ea = 62.4 ± 0.5 kcal/mol, ΔE = -10.0 ± 0.5 kcal/mol
  C/N=C\C/C=N/C   Ea = 77.2 ± 0.5 kcal/mol, ΔE = -9.4 ± 0.5 kcal/mol
  C/N=C\C/C=N\C   Ea = 77.7 ± 2.1 kcal/mol, ΔE = -5.9 ± 0.5 kcal/mol
  C=CN(C)CC=N   Ea = 92.3 ± 0.6 kcal/mol, ΔE = -8.8 ± 0.5 kcal/mol

Reactions of C=C(C)C#N.C=CN(C)C
  CC1=C=NC(N(C)C)CC1   Ea = 29.5 ± 0.7 kcal/mol, ΔE = +16.4 ± 0.7 kcal/mol
  C=C(C#N)CC(C)N(C)C   Ea = 36.3 ± 0.7 kcal/mol, ΔE = -18.2 ± 0.7 kcal/mol
  C=C(C)C1=NC(N(C)C)C1   Ea = 49.1 ± 0.7 kcal/mol, ΔE = -1.5 ± 0.7 kcal/mol
  CC1=C=NCC(N(C)C)C1   Ea = 49.8 ± 0.7 kcal/mol, ΔE = +22.8 ± 0.7 kcal/mol
  CN(C)[C@@H]1CC2=N[C@@]2(C)C1   Ea = 55.8 ± 2.1 kcal/mol, ΔE = +22.6 ± 0.7 kcal/mol
  C/C(C#N)=C/CCN(C)C   Ea = 95.7 ± 0.7 kcal/mol, ΔE = -22.0 ± 0.7 kcal/mol